Hydrogen transfer between molecules: 4 computed examples (gas phase, no zero-point energy; relative to the pair in contact; products in contact; ±0.9 kcal/mol)

(reaction energy; kcal/mol)
C=[N+]([O-])[O-].CS(=O)C1C=CCC1>>CS(=O)C1[C-]=CCC1.C[N+](=O)[O-]  34
C=[N+]([O-])[O-].O=C1C=C(CCl)C(=O)N1>>C=[N+]([O-])O.O=C1NC([O-])=C/C1=C/Cl  15
C=[N+]([O-])[O-].CC(=O)NCN=C=S>>C/C([O-])=N/CN=C=S.C[N+](=O)[O-]  0
C=[N+]([O-])[O-].O=C1C=C(CCl)C(=O)N1>>C=[N+]([O-])O.O=C1N=C([O-])C=C1CCl  1